Substitution at nitrogen, calculated (electronic energies, gas phase; reactants and products apart)

(barrier, reaction energy; kJ/mol)
CCC(=O)N=[N+]=[N-].CP(C)C → CCC(=O)N=P(C)(C)C.N#N: 118 ± 4, -342 ± 3
CN(C)C.CS(=O)CC(=O)N=[N+]=[N-] → CS(=O)C/C([O-])=N\[N+](C)(C)C.N#N: 121 ± 4, -98 ± 4
CNC.[N-]=[N+]=NC(=O)CC(=O)O → C[NH+](C)/N=C(/[O-])CC(=O)O.N#N: 124 ± 4, -136 ± 4
C#[N+][O-].[N-]=[N+]=NC(=O)CB(O)O → N#N.O=N/C=N/C(=O)CB(O)O: 128 ± 4, -234 ± 9
CN(C)CC(=O)N=[N+]=[N-].P → CN(C)CC(=O)N=[PH3].N#N: 142 ± 3, -250 ± 3